Isomers, calculated energies in kJ/mol (gas phase, no zero-point energy; best shapes found; ±3 kJ/mol)

CCC1(NC)C=C(F)CCC1  0
CC[C@]12CCC[C@H](F)[C@H]1N2C  38
CCC/C(F)=C\C(CC)=N\C  47
C=C(F)CCC/C(CC)=N\C  56